Addition, calculated barrier and reaction energy (electronic energies, gas phase; relative to separate molecules; closed-shell steps only; ±0.9 kcal/mol)

barrier, reaction energy in kcal/mol
C[Si](C)(Cl)CCl.Oc1ccccc1>>C[Si](C)(Cl)[C@@H](Cl)[C@H]1C=C[C@H](O)C=C1  74.6  +16.3
C[SiH2]N1CN1.Nc1cocn1>>C[SiH2]N1N[C@@H]1[C@H]1N=C(N)CO1  59.8  -15.6
C=C(C)C[Si](C)(C)Cl.c1ccoc1>>C/C(=C\[Si](C)(C)Cl)CC1C=COC1  43.9  -4.5
PC(Cl)=C=CCl.S=C1CCCN1>>PC(Cl)/C(=C\Cl)SC1=NCCC1  16.7  -27.0
C=CC(=C)OC.C[Si](C)(Cl)CC(N)=O>>C=C[C@@](C)(OC)[C@@H](C(N)=O)[Si](C)(C)Cl  50.1  -14.7
BC.C[Si](C)(Cl)Cc1ccco1>>BCC1(C[Si](C)(C)Cl)C=CCO1  45.1  +0.7